Calculated start, saddle point and product (gas phase, no zero-point energy; from a machine-learned potential, ±0.6 kcal/mol)

COC1(O)CBCC1 → C=C(CCBO)OC

19
reactant, positions in Å
C 1.87 1.56 0.75
O 1.43 0.21 0.86
C 0.12 -0.01 0.40
O -0.81 0.69 1.20
C -0.17 -1.51 0.42
B -1.29 -1.70 -0.65
C -1.37 -0.38 -1.49
C -0.15 0.44 -1.04
H 2.81 1.62 1.29
H 2.03 1.84 -0.29
H 1.14 2.24 1.20
H -0.75 0.34 2.09
H 0.71 -2.03 0.03
H -0.33 -1.90 1.43
H -1.95 -2.67 -0.80
H -2.29 0.12 -1.16
H -1.46 -0.49 -2.57
H 0.73 0.18 -1.64
H -0.30 1.52 -1.10

19
transition state, 12.9 kcal/mol above the reactant
C 1.50 1.73 1.03
O 1.37 0.30 1.00
C 0.54 -0.21 0.13
O -1.28 0.03 0.91
C 0.22 -1.64 0.14
B -1.36 -1.16 -0.11
C -1.18 -0.34 -1.50
C 0.09 0.46 -1.13
H 2.17 1.94 1.85
H 1.93 2.09 0.09
H 0.53 2.17 1.20
H -1.19 -0.32 1.80
H 0.67 -2.16 -0.71
H 0.48 -2.12 1.08
H -2.27 -1.92 0.08
H -2.01 0.33 -1.73
H -1.01 -0.98 -2.36
H 0.90 0.38 -1.86
H -0.10 1.52 -0.97

19
product, -17.4 kcal/mol relative to the reactant
C 1.98 1.61 0.88
O 2.11 0.24 0.54
C 0.99 -0.38 0.06
O -2.34 0.15 0.74
C 0.83 -1.67 0.36
B -2.17 -0.72 -0.29
C -1.10 -0.36 -1.37
C 0.10 0.42 -0.84
H 2.92 1.89 1.34
H 1.82 2.24 -0.00
H 1.17 1.77 1.59
H -3.04 -0.12 1.35
H 0.03 -2.26 -0.07
H 1.53 -2.16 1.02
H -2.89 -1.68 -0.36
H -1.62 0.26 -2.11
H -0.78 -1.25 -1.92
H 0.71 0.81 -1.66
H -0.27 1.29 -0.29

Changing bonds at start, saddle and product (Å; atoms numbered as listed): C3–O4 1.42, 1.99, 3.44; C5–B6 1.56, 1.67, 3.22; O4–B6 3.06, 1.57, 1.36